Calculated reaction energies (gas phase, no zero-point energy; reactants and products apart; closed-shell steps only; from a machine-learned potential)

product, reaction energy (kcal/mol)

CC1=NC(C)(C)CC1O
CC1=NC(C)(C)C=C1.O	9 ± 1
C=C1NC(C)(C)CC1O	8 ± 1
C.CC1=NC(C)=C(O)C1	16 ± 1
C/C(C=O)=N/C(C)(C)C	19 ± 1
C/C=N/C(C)(C)CC=O	14 ± 1

---

C=NCN=C=O
C=NCOC#N	25 ± 1
C#N.C=NC=O	23 ± 1
C/N=C/N=C=O	-7 ± 1
O=C1C=NCN1	-16 ± 1
OC1=NCN=C1	-9 ± 1
C=N/C=N/C=O	13 ± 1
O=C1N2CN1C2	63 ± 1
C=N/C=N/[C]O	56 ± 1
O=C1CN=CN1	-21 ± 1

---

O=C1ON2CO[C@H](C2)[C@@H]1O
O=C(O)[C@@H](O)[C@H]1CN=CO1	-47 ± 1
O=C(O)[C@@H](O)[C@H]1C=NCO1	-39 ± 1
O=C([O-])[C@@H](O)[C@H]1C=[NH+]CO1	-6 ± 1

---

NC1(F)C(=O)C1=S
N/C(F)=C1/SC1=O	-33 ± 1
N/C(F)=C(\[S-])C#[O+]	-37 ± 1
N/C(F)=C(/[O-])C#[S+]	-4 ± 2

---

C=COC#C[SiH2]SCC
C#C.CCS[SiH2]C=C=O	0 ± 1
CCS[SiH2]C#CCC=O	-25 ± 1
CCS[SiH]=C=C1OC1C	17 ± 1
C=CC(=C=O)[SiH2]SCC	-40 ± 1
C=C.CCS[SiH]=C=C=O	-3 ± 1
C=COC1=C[SiH2]SCC1	-38 ± 1
CCS[SiH2]/C=C1/C=CO1	-6 ± 1

---

C=c1nc(C)c(=C)[nH]1
C=C1N=C(C)C(C)=N1	-5 ± 1
C=C1N=C(C)N=C1C	-5 ± 1
C=c1[n-]c(=C)c(C)[nH+]1	26 ± 2
C=C=NC1(C)CC1=N	57 ± 1
C=C=C(C)/N=C1/CN1	66 ± 1

---

C=C(C)C(C)(Cl)CCS
CC1(Cl)CCSC1(C)C	-20 ± 1
C=C(C)/C(C)=C\CS.Cl	17 ± 1
C=CS.CC(C)=C(C)Cl	23 ± 1
C[C@H]1CSCC[C@]1(C)Cl	-21 ± 1
C=C(C)C(C)(CS)CCl	3 ± 1
C=CC(C)(Cl)C(=C)C.S	22 ± 1
CC1(C)[C@H](S)C[C@]1(C)Cl	-2 ± 1

---

N#CN1NC(=O)S1.ON=C=C1CC1
N#CN1N=C(O/C(=N\O)C2CC2)S1	-30 ± 1
N#C[N+]1([S-])NC(=O)/C(=N\O)C12CC2	-30 ± 1
N#CN1NC(O)(ON=C=C2CC2)S1	1 ± 1

---

NC1=CCC(=O)C1Br
Br.NC1=CC(=O)C=C1	17 ± 1
C=C/C(N)=C(/Br)C=O	16 ± 1
N[C@]12C[C@H]1C(=O)[C@@H]2Br	31 ± 1
NC1=CCC(O)=C1Br	8 ± 1
N=C1[C@H](Br)[C@@]2(O)C[C@@H]12	41 ± 1
N=C=CCC(=O)CBr	27 ± 1

---

N/C=C1\OC1=O.N=C(S)NCN
N=CC1OC1=O.NCNC(N)=S	-22 ± 1
N=C(NCN)SC1(O)O/C1=C\N	-7 ± 1

---

OC1OC2=C1SC2
O=C1CS/C1=C/O	-63 ± 1
O=C1CS/C1=C\O	-61 ± 1
C=C1OC(O)C1=S	-41 ± 1

---

OBC(O)/C=C\F
OB1OC1/C=C\F.[H][H]	16 ± 1
O.OBC=C=CF	24 ± 1
O[C@H]1BO[C@H](F)C1	-10 ± 1
OB[C@H]1O[C@@H]1CF	9 ± 1